Isomers, calculated energies in eV (gas phase, no zero-point energy; best shapes found; machine-learned potential, ±0.02 eV)

| isomer | energy |
|---|---|
| S=C1[BH2-][NH+]=C1 | 0.00 |
| S=C1[BH-]2[NH2+]C21 | 0.34 |
| SC1=C2[NH2+][BH-]12 | 1.22 |

| isomer | energy |
|---|---|
| NC(=O)[SiH2][C@@H]1C[C@@H]1S | 0.00 |
| N[C]S[C@H]1C[C@H]1[SiH2]O | 0.31 |
| N[C@]1(O)[SiH2][C@@H]2C[C@@H]2S1 | 0.47 |
| N/C(O)=[SiH]/[C@@H]1C[C@@H]1S | 1.56 |

| isomer | energy |
|---|---|
| CC(=O)O[C@H](C)[C@H](C)N | 0.00 |
| CC(=N)[C@@H](C)O[C@@H](C)O | 0.84 |
| C[C@H]1ON[C@@H](C)[C@@H](C)O1 | 2.07 |

| isomer | energy |
|---|---|
| N=CC(O)Br | 0.00 |
| N/C=C(/O)Br | 0.27 |
| O/C=C\NBr | 1.09 |

| isomer | energy |
|---|---|
| C=C/N=C\C=C=NCC | 0.00 |
| C/C=N\C=C=C=NCC | 0.66 |
| CCN1C#CC=NC1C | 1.56 |

| isomer | energy |
|---|---|
| C=CCPBO | 0.00 |
| PCC1CBO1 | 0.44 |
| OC1CBPC1 | 0.93 |
| B=PCC(C)O | 2.41 |